Lowest calculated barriers found (gas phase, no zero-point energy; reactants and products apart; from a machine-learned potential)

CN1OCCCCS1
  CNSCCCC=O   activation energy 42 ± 2 kcal/mol   ΔE -32 ± 1 kcal/mol
  C/N=[S+]/CCCC[O-]   activation energy 42 ± 2 kcal/mol   ΔE +38 ± 2 kcal/mol  (ring opening)
  C=NSCCCCO   activation energy 46 ± 1 kcal/mol   ΔE -25 ± 1 kcal/mol
  C=CCCSN(C)O   activation energy 77 ± 1 kcal/mol   ΔE +12 ± 1 kcal/mol
CBC.FC(F)/C=C/CCl
  CB(C)C(CCl)CC(F)F   activation energy 5 ± 1 kcal/mol   ΔE -36 ± 1 kcal/mol  (addition)
  CB[C@H](CCl)[C@H](C)C(F)F   activation energy 23 ± 1 kcal/mol   ΔE -23 ± 1 kcal/mol
  C.CB/C(=C\CCl)C(F)F   activation energy 33 ± 1 kcal/mol   ΔE -6 ± 1 kcal/mol
  CB(C)F.FC/C=C/CCl   activation energy 40 ± 1 kcal/mol   ΔE -48 ± 1 kcal/mol
C/C=C/CCl.CBC
  CCC(CCl)B(C)C   activation energy 1 ± 1 kcal/mol   ΔE -31 ± 1 kcal/mol  (addition)
  CBC(CCl)C(C)C   activation energy 20 ± 1 kcal/mol   ΔE -20 ± 1 kcal/mol
  C/C=C(/CCl)B(C)C.[H][H]   activation energy 27 ± 1 kcal/mol   ΔE +1 ± 1 kcal/mol
  C/C=C/C(Cl)B(C)C.[H][H]   activation energy 28 ± 1 kcal/mol   ΔE +1 ± 1 kcal/mol
  C.CBC(Cl)/C=C/C   activation energy 35 ± 1 kcal/mol   ΔE -2 ± 1 kcal/mol
C=CCC(SC)C(=C)C=N
  C=CC/C=C(\C)C=N.C=S   activation energy 39 ± 1 kcal/mol   ΔE +24 ± 1 kcal/mol
  CS[C@H]1C[C@@H]2CNC=C1C2   activation energy 46 ± 1 kcal/mol   ΔE +3 ± 1 kcal/mol
  CS[C@H]1C[C@H]2CCC1=CN2   activation energy 50 ± 1 kcal/mol   ΔE +24 ± 1 kcal/mol
  C=C[C@H]1[C@H](SC)[C@@]1(C)C=N   activation energy 66 ± 2 kcal/mol   ΔE +5 ± 1 kcal/mol